Loss of hydrogen sulfide, calculated barrier and reaction energy (gas phase, electronic energies; products apart; closed-shell steps only)

barrier, reaction energy in kJ/mol
FC(F)/C=C/S>>C#CC(F)F.S  387 ± 2  164 ± 2
CP/C(OP)=C(/C)NS>>C/P=C(\OP)C(C)=N.S  179 ± 3  23 ± 3
CO[C@H]1N(S)N[C@@]1(C)CN>>CO[C@H]1N=N[C@@]1(C)CN.S  195 ± 9  30 ± 3
N#CC/C=C/S>>C#CCC#N.S  384 ± 2  153 ± 2
S/C=C\S>>C1=CS1.S  347 ± 8  224 ± 1
C=C(S)CN(C)CCC>>C=C=CN(C)CCC.S  382 ± 3  142 ± 3